Lowest calculated barriers found (gas phase, electronic energies; products apart; closed-shell steps only)

Start: OCCCBc1ccccc1
1. CB(CCO)c1ccccc1; barrier 60.4 ± 0.8 kcal/mol; reaction energy -10.7 ± 0.8 kcal/mol
2. C=O.CCBc1ccccc1; barrier 92.2 ± 0.8 kcal/mol; reaction energy 18.7 ± 0.8 kcal/mol
3. OC[C@H]1CBC2=CCC=C[C@H]21; barrier 98.1 ± 0.8 kcal/mol; reaction energy 18.3 ± 0.8 kcal/mol
4. OC[C@H]1CB[C@H]2C=CC=C[C@H]12; barrier 108.9 ± 0.8 kcal/mol; reaction energy 24.1 ± 0.8 kcal/mol

Start: NCBC[SiH3]
1. [BH2-]1C[NH2+][SiH2]C1; barrier 13.8 ± 0.4 kcal/mol; reaction energy -6.0 ± 0.4 kcal/mol
2. [BH2-]1C[SiH2]C[NH2+]1; barrier 39.7 ± 0.4 kcal/mol; reaction energy -18.8 ± 0.3 kcal/mol
3. C=[NH+][BH2-]C[SiH3]; barrier 45.8 ± 0.3 kcal/mol; reaction energy 3.5 ± 0.3 kcal/mol
4. B1CN[SiH2]C1.[H][H]; barrier 49.4 ± 0.3 kcal/mol; reaction energy 1.4 ± 0.3 kcal/mol

Start: C=CCCBC(C)C
1. CC(C)B1CCCC1; barrier 19.3 ± 0.6 kcal/mol; reaction energy -26.0 ± 0.6 kcal/mol
2. BC(C)C.C=CC=C; barrier 28.7 ± 0.6 kcal/mol; reaction energy 31.0 ± 0.6 kcal/mol
3. C=CCCB(C)CC; barrier 47.5 ± 0.6 kcal/mol; reaction energy -11.6 ± 0.6 kcal/mol
4. C=C(BC(C)C)CC; barrier 71.6 ± 0.6 kcal/mol; reaction energy -4.7 ± 0.6 kcal/mol

Start: NBCC(N)=O
1. C=C=O.NBN; barrier 38.0 ± 0.4 kcal/mol; reaction energy 20.2 ± 0.4 kcal/mol
2. N=C(O)CBN; barrier 44.9 ± 0.4 kcal/mol; reaction energy 12.7 ± 0.4 kcal/mol
3. NB/C=C(/N)O; barrier 59.2 ± 0.4 kcal/mol; reaction energy 20.1 ± 0.4 kcal/mol
4. NC1(O)CBN1; barrier 60.4 ± 0.4 kcal/mol; reaction energy 36.5 ± 0.4 kcal/mol
5. NB1CC(=O)N1.[H][H]; barrier 65.0 ± 0.4 kcal/mol; reaction energy 14.7 ± 0.4 kcal/mol
6. NB1CC(N)O1; barrier 67.1 ± 0.4 kcal/mol; reaction energy -3.8 ± 0.4 kcal/mol
7. CBN.N=C=O; barrier 85.9 ± 0.4 kcal/mol; reaction energy 18.8 ± 0.5 kcal/mol

Start: BCc1ccco1
1. C=C1[O+]=C[C@H]2[BH2-][C@@H]12; barrier 19.2 ± 0.5 kcal/mol; reaction energy 16.4 ± 0.5 kcal/mol
2. BO/C=C\C=C=C; barrier 36.0 ± 0.5 kcal/mol; reaction energy 6.3 ± 0.5 kcal/mol
3. B1CC12CC=CO2; barrier 49.7 ± 0.5 kcal/mol; reaction energy 36.6 ± 0.5 kcal/mol
4. C=C1C=CC2[BH2-][O+]12; barrier 65.3 ± 0.6 kcal/mol; reaction energy 16.6 ± 0.5 kcal/mol
5. C=[BH-]C1=[O+]CC=C1; barrier 73.4 ± 0.5 kcal/mol; reaction energy 20.3 ± 0.5 kcal/mol
6. C1=CC23C[BH-]2[O+]3C1; barrier 78.5 ± 0.5 kcal/mol; reaction energy 42.2 ± 0.5 kcal/mol
7. BC=C=C/C=C\O; barrier 81.1 ± 0.5 kcal/mol; reaction energy 30.6 ± 0.5 kcal/mol

Start: ClCCBc1cccs1
1. C=C.ClBc1cccs1; barrier 25.7 ± 0.6 kcal/mol; reaction energy -1.0 ± 0.6 kcal/mol
2. Bc1cccs1.C=CCl; barrier 39.1 ± 0.6 kcal/mol; reaction energy 35.2 ± 0.6 kcal/mol
3. C=CBc1cccs1.Cl; barrier 54.2 ± 0.6 kcal/mol; reaction energy 15.7 ± 0.6 kcal/mol
4. ClC1C[BH-]1C1=[S+]C=CC1; barrier 72.7 ± 0.7 kcal/mol; reaction energy 42.8 ± 0.6 kcal/mol
5. ClC/C=[BH-]/C1=[S+]CC=C1; barrier 85.1 ± 0.7 kcal/mol; reaction energy 37.8 ± 0.7 kcal/mol
6. ClCCC1=CC=CSB1; barrier 85.6 ± 0.6 kcal/mol; reaction energy -13.4 ± 0.6 kcal/mol
7. S=CC=C=CBCCCl; barrier 93.4 ± 0.7 kcal/mol; reaction energy 49.5 ± 0.6 kcal/mol
8. Cl[C@H]1CB[C@@H]2SC=C[C@@H]12; barrier 108.0 ± 0.6 kcal/mol; reaction energy 21.3 ± 0.6 kcal/mol

Start: O=NCCOC(F)(F)F
1. [O-]/[NH+]=C/COC(F)(F)F; barrier 53.5 ± 0.6 kcal/mol; reaction energy -2.2 ± 0.6 kcal/mol
2. O/N=C/COC(F)(F)F; barrier 60.7 ± 0.6 kcal/mol; reaction energy -14.7 ± 0.6 kcal/mol
3. O=C(F)F.O=NCCF; barrier 74.3 ± 0.6 kcal/mol; reaction energy 11.7 ± 0.6 kcal/mol

Start: O=NC(CC(=O)O)CC(=O)O
1. O=C(O)CC1=NOC(O)(O)C1; barrier 38.9 ± 0.8 kcal/mol; reaction energy -10.7 ± 0.8 kcal/mol
2. O=C(O)CC1CC(=O)ON1O; barrier 59.0 ± 0.8 kcal/mol; reaction energy 15.7 ± 0.8 kcal/mol
3. O=C(O)CC(CC(=O)O)=NO; barrier 70.9 ± 0.8 kcal/mol; reaction energy -16.9 ± 0.8 kcal/mol
4. O.O=C=CC(CC(=O)O)N=O; barrier 78.6 ± 0.8 kcal/mol; reaction energy 39.2 ± 0.8 kcal/mol
5. CC(CC(=O)O)N=O.O=C=O; barrier 80.7 ± 0.8 kcal/mol; reaction energy -6.0 ± 0.8 kcal/mol